Substituent effects on [R]NC(=S)NC(=O)OC ([1,3] hydrogen shift), computed (electronic energies, gas phase; lowest routes found; from a machine-learned potential, ±3 kJ/mol)

R = formyl: COC(=O)NC(=S)NC=O → COC(=O)/N=C(/S)NC=O

| R | barrier (kJ/mol) | reaction energy (kJ/mol) |
|---|---|---|
| formyl | 142 | 38 |
| mercapto | 150 | 53 |
| propynyl | 150 | 52 |
| H | 153 | 63 |
| aminomethyl | 193 | 101 |